Isomers by computed energy, kcal/mol (electronic energies, gas phase; best shapes found; machine-learned potential)

CSC1CSC(=O)C1  0.0
O=C1CSC(CS)C1  6.6 ± 0.6
CSC1C=C(O)SC1  20.4 ± 0.6
CSC(C=S)CC=O  30.1 ± 0.6
CSC(C=C=O)CS  30.6 ± 0.6
CS[C@]12CS[C@@]1(O)C2  44.5 ± 0.6

C=C(C)C(O)(F)C=O  0.0
C=C(COC)C(=O)F  1.5 ± 0.6
C=CCOCC(=O)F  4.7 ± 0.6
C=C1COCC1(O)F  5.3 ± 0.6
C[C@]12COC[C@@]1(F)O2  16.8 ± 0.6

C/N=C(F)\C=C\CCCN  0.0
C/N=C/C(F)=C\CCCN  7.5 ± 0.7
[CH]N(C)/C(F)=C\CCCN  52.9 ± 0.7
CN1[C@H]2[C@@H](CCCN)[C@]21F  61.5 ± 0.7

O=NOCOC(=O)OC[SiH3]  0.0
O=C(OC[SiH3])OC[N+](=O)[O-]  2.2 ± 0.7
O=C(O/C=[N+](\[O-])O)OC[SiH3]  20.5 ± 0.7

S=C/C=C1/CCS1  0.0
S/C=C/C1=CCS1  9.1 ± 0.6
S=CC1CCC1=S  13.3 ± 0.5
C1=CC2(CCS2)S1  13.6 ± 0.6
SC=C=C1CCS1  23.7 ± 0.5

C=C=C1OP2S[C@]1(C)[C@H]2NP  0.0
C#CC1=C(C)C(NP)P(S)O1  2.0 ± 0.8
C=C=C1OP(S)C(NP)C1=C  5.5 ± 0.8
C#CC(=O)[C@H](C)[C@H](NP)P=S  17.3 ± 0.8

CB(S)C1CCCS1  0.0
C=C(SCC)B(C)S  15.9 ± 0.6
C=CSCCB(C)S  21.5 ± 0.6
CCSC1(C)SB1C  22.1 ± 0.6

C=C=NC(=O)/C=C(\C)F  0.0
CC(F)(C#CO)CC#N  11.9 ± 0.6
C=C=NC(O)=C=C(C)F  32.7 ± 0.6

CCCOC(=O)OC  0.0
COC1(O)CCCO1  12.8 ± 0.3
CO[C@]1(O)OC[C@@H]1C  27.7 ± 0.3
CC[C@H]1O[C@@]1(O)OC  35.3 ± 0.3
CCCOC1(O)CO1  38.3 ± 0.3

CC1=N[C@](C)(N)C(=O)[C@@H]1C  0.0
COC1(C)C=C(C)N=C1N  14.5 ± 0.7
COC1=CC(C)=NC1(C)N  18.1 ± 0.7
COc1cc(C)n(C)c1N  19.2 ± 0.7
COC1(N)C=C(C)N=C1C  23.3 ± 0.7
CO[C@H]1C=C(C)N2C[C@]12N  44.3 ± 0.7